Isomers by computed energy, kJ/mol (gas phase, no zero-point energy; best shapes found; machine-learned potential)

FPCSCN=C=S < FC(=S)N1CSCP1 < C=PN(CS)C(F)=S < F/C(S)=[N+]1/CSC[P-]1
0, 17 ± 2, 81 ± 2, 175 ± 2

CC(=O)O/C=C/C=C\C(=O)O < CC(=O)OC1C=CC=C(O)O1 < CC(=O)O[C@@H]1C=C[C@@H]1C(=O)O < CC(=O)O[C@@H]1C=C[C@H]2O[C@@]12O
0, 39 ± 2, 58 ± 2, 117 ± 2

C=CN(CF)/C(N)=C\O < C[C@@H]1N(CF)[C@]1(N)C=O < C=C[NH+](CF)/C([NH-])=C\O
0, 7 ± 3, 205 ± 3

C[C@@H]1CS[C@H](F)N1 < C=C(C)NC(F)S < CC(C)=[NH+]C(F)[S-] < C=C(C)[NH2+]C(F)[S-]
0, 58 ± 2, 118 ± 2, 158 ± 2

O=CC1=NCCC1=S < N#CC1(SC=O)CC1 < O=CSC1=C=NCC1
0, 9 ± 9, 256 ± 9

CC/C=C/C=C\C#N < C/C=C/C=C\CC#N < N#CC/C=C\C1CC1 < C/C=C\C=C/C=C=N
0, 14 ± 2, 66 ± 2, 107 ± 2

OC1C=CCC1 < CC1C=CCO1 < C1=CCOCC1 < C/C=C\C=C/O ≈ C/C=C\C=C\O < C=C/C=C\CO < OCC1C=CC1 < C/C=C\C1CO1
0, 29 ± 1, 30 ± 1, 44 ± 1, 44 ± 1, 72 ± 1, 112 ± 1, 119 ± 1

CCNCC(=O)SC < CC/N=C/C(O)SC < CCN/C=C(/O)SC
0, 49 ± 2, 68 ± 2

CC(C)/C=C/C=C/N(C)C < C[C@@H]1C[C@H]1/C=C\CN(C)C < CC(C)[C@@H]1C=C[C@H]1N(C)C
0, 66 ± 3, 70 ± 3

C/C(=C/C(F)F)CF < C[C@@]1(F)C[C@@H]1C(F)F < CC(F)(/C=C/F)CF
0, 11 ± 2, 17 ± 2